Computed barriers and reaction energies (gas phase, electronic energies; products apart; machine-learned potential)

SCC([CH2:3][CH2:2][OH:1])=[C:4]1CC1 → SCC(=[CH2:3])[CH:4]1CC1.[O:1]=[CH2:2] (loss of formaldehyde): broken O1-H5, C2-C3; formed C4-H5; Ea = 41.6 ± 0.6 kcal/mol, ΔE = +10.3 ± 0.6 kcal/mol

OCC[C:1](C[SH:2])=[C:3]1CC1 → OCC[C:1]1([CH:3]2CC2)C[S:2]1 (rearrangement): broken S2-H4; formed C1-S2, C3-H4; Ea = 51.4 ± 0.6 kcal/mol, ΔE = -12.8 ± 0.6 kcal/mol

SC[C:2](CC[OH:1])=[C:3]1CC1 → SC[CH:2]1CC[O:1][C:3]12CC2 (rearrangement): broken O1-H4; formed O1-C3, C2-H4; Ea = 73.3 ± 0.6 kcal/mol, ΔE = -17.2 ± 0.6 kcal/mol

SCC(=C1CC1)[CH2:3][CH2:2][OH:1] → SCC(=C1CC1)[CH3:3].[O:1]=[CH2:2] (loss of formaldehyde): broken O1-H4, C2-C3; formed C3-H4; Ea = 93.9 ± 0.6 kcal/mol, ΔE = +19.1 ± 0.6 kcal/mol

---

CC[C@H](/C(Br)=C\Br)[C@H:1]1[CH2:2][NH:3][O:4]1 → CCC(/C(Br)=C\Br)[CH:1]=[O:4].[CH2:2]=[NH:3] (retro-[2+2] cycloaddition): broken C1-C2, N3-O4; Ea = 39.6 ± 2.1 kcal/mol, ΔE = -23.6 ± 0.8 kcal/mol

CC[C@H:1](/C(Br)=C\Br)[C@H:2]1CN[O:3]1 → CC[C:1](/C(Br)=C\Br)=[CH:2]/CN[OH:3] (rearrangement): broken C1-H4, C2-O3; formed O3-H4; Ea = 64.0 ± 0.8 kcal/mol, ΔE = -9.1 ± 0.8 kcal/mol

---

N#C[C@@:1]12[C@H](C(=O)F)C[N:3]([CH2:2]1)[O:4]2 → N#C[C:1](C(C[N:3]=[CH2:2])C(=O)F)=[O:4] (rearrangement): broken C1-C2, N3-O4; Ea = 32.2 ± 2.2 kcal/mol, ΔE = -39.9 ± 0.8 kcal/mol

---

S/N=[N:4]\[S:3][CH:2]1C(Cl)=C1[NH2:1] → ClC1=[CH:2]C1=[NH:1].S/N=[NH+:4]\[S-:3] (fragmentation): broken N1-H5, C2-S3; formed N4-H5; Ea = 24.3 ± 0.6 kcal/mol, ΔE = +26.7 ± 0.6 kcal/mol

S/N=[N:5]\[S:4][CH:3]1C(Cl)=[C:2]1[NH2:1] → ClC(=[C:2]=[NH:1])[CH:3]=[S:4].SN=[NH:5] (fragmentation): broken N1-H6, C2-C3, S4-N5; formed N5-H6; Ea = 50.4 ± 0.6 kcal/mol, ΔE = -2.7 ± 0.6 kcal/mol